Calculated reactions (gas phase, no zero-point energy; products apart; ±0.6 kcal/mol)

NP(O)/C(=C/C=[CH2:1])[NH2:2] → NP(O)C(/C=C\[CH3:1])=[NH:2] ([1,5] hydrogen shift): broken N2–H3; formed C1–H3; barrier 29.7 kcal/mol, reaction energy -0.5 kcal/mol

C=C/[CH:1]=[C:2](\N)P(O)[NH2:3] → C=C[CH2:1][C:2]1(N)P(O)[NH:3]1 (rearrangement): broken N3–H4; formed C1–H4, C2–N3; barrier 53.2 kcal/mol, reaction energy 19.3 kcal/mol

C=C/C=C(\N)[P:1]([NH2:2])[OH:3] → C=C/C=C(\N)[P:1]=[NH:2].[OH2:3] (loss of water): broken P1–O3, N2–H4; formed O3–H4; barrier 54.8 kcal/mol, reaction energy 39.5 kcal/mol

C=C/C=[C:1](\N)[P:2](N)[OH:3] → C=C/C=[CH:1]\N.N[P:2]=[O:3] (fragmentation): broken C1–P2, O3–H4; formed C1–H4; barrier 55.1 kcal/mol, reaction energy 7.3 kcal/mol

NP(O)/[C:2](N)=C/C=[CH2:1] → NP(O)[C:2]1(N)C=C[CH2:1]1 (ring closure (ring of 4)): formed C1–C2; barrier 57.0 kcal/mol, reaction energy 14.3 kcal/mol

N/[C:2](=C\C=[CH2:1])P(O)[NH2:3] → N[C:2]1(/C=C\[CH3:1])P(O)[NH:3]1 (rearrangement): broken N3–H4; formed C1–H4, C2–N3; barrier 58.6 kcal/mol, reaction energy 13.9 kcal/mol